Isomers, calculated energies in kcal/mol (electronic energies, gas phase; best shapes found; machine-learned potential, ±0.8 kcal/mol)

C[C@H]1O[C@@]2(C)CCS[C@]1(S)O2  0
CCOC1(C)CCSC(=S)O1  5
C=CC(C)(OCC)OC(=S)S  29